Calculated reaction energies (electronic energies, gas phase; products apart; closed-shell steps only; machine-learned potential, ±0.6 kcal/mol)

reaction, reaction energy (kcal/mol)
CSN=C=C(C)C(C)(C)S>>C=S.CC(C#N)C(C)(C)S,-6.3
CSN=C=C(C)C(C)(C)S>>CS/N=C/C1(C)SC1(C)C,-13.1
CSN=C=C(C)C(C)(C)S>>CS/N=C(\S)C(C)=C(C)C,-13.7
CSN=C=C(C)C(C)(C)S>>CS[N+]#CC(C)C(C)(C)[S-],40.4
COC(C)(C)C1=C(NN)C1C>>CC(C)=C1/C(=N/N)C1C.CO,4.4
COC(C)(C)C1=C(NN)C1C>>C.CO/C(C)=C1/C(=N/N)C1C,8.8
Br[C@@]12C=C[C@@H](C1)C2>>BrC1=C[C@H]2C[C@H]2C1,-16.3
C[SiH2]/C=N/C=C(/N)S>>C[SiH2]/C=N/C=C(/[NH3+])[S-],25.1
C[SiH2]/C=N/C=C(/N)S>>C[SiH2][C@H]1N=C[C@@]1(N)S,13.4
C[SiH2]/C=N/C=C(/N)S>>C[SiH2]C/N=C/C(N)=S,-17.3
C[SiH2]/C=N/C=C(/N)S>>C/[SiH]=C/N/C=C(/N)S,25.9
C[SiH2]/C=N/C=C(/N)S>>C[SiH2]/C=N/CC(=N)S,0.5
C[SiH2]/C=N/C=C(/N)S>>C[SiH2]/C=N/C=C(/[NH-])[SH2+],53.9
C[SiH2]/C=N/C=C(/N)S>>C[SiH2]C/N=C/C(=N)S,-3.5
CNC1(O)C(=O)N1C>>C/N=C(\O)C(=O)NC,-49.7
CNC1(O)C(=O)N1C>>C/N=C([O-])/C(O)=[NH+]/C,-12.5
CNC1(O)C(=O)N1C>>C/N=C(O)/C(O)=N\C,-22.7
CNC1(O)C(=O)N1C>>C/N=C(\O)NC.[C-]#[O+],-27.9
NC1=C=CCPC1O>>N=C1C=CCPC1O,-35.0
NC1=C=CCPC1O>>NC(=C=CCP)C=O,-8.2
NC1=C=CCPC1O>>NC1=C=CCP=C1.O,11.9
NC1=C=CCPC1O>>N[C@]12C=CCP1[C@@H]2O,-28.3